Calculated reactions (gas phase, no zero-point energy; reactants and products apart; ±0.6 kcal/mol)

BrCCCC(=[O:1])[OH:2].[CH2:3]=[PH:4] → BrCCCC([O:1][PH:4][CH3:3])=[O:2] (addition): broken O2–H5; formed O1–P4, H5–C3; barrier 14.0 kcal/mol, energy change -32.4 kcal/mol

OC([CH2:1]CCBr)=[O:2].[CH2:3]=[PH:4] → O/C(=[CH:1]/CCBr)[O:2][PH:4][CH3:3] (addition): broken C1–H5; formed O2–P4, H5–C3; barrier 29.1 kcal/mol, energy change -6.3 kcal/mol

BrCCCC(=[O:1])[OH:2].[CH2:3]=[PH:4] → BrCCCC([O:1][CH2:3][PH2:4])=[O:2] (addition): broken O2–H5; formed O1–C3, H5–P4; barrier 29.5 kcal/mol, energy change -12.6 kcal/mol

C=[PH:3].O[C:1](CCCBr)=[O:2] → C=[P:3][O:2][CH:1](O)CCCBr (addition): broken P3–H4; formed C1–H4, O2–P3; barrier 47.3 kcal/mol, energy change -9.4 kcal/mol

O=C(O)CC[CH2:1][Br:2].[CH2:3]=[PH:4] → O=C(O)CC[CH2:1][CH2:3][PH:4][Br:2] (two become one): broken C1–Br2; formed C1–C3, Br2–P4; barrier 53.4 kcal/mol, energy change -41.5 kcal/mol

CC(Br)[SiH3:1].[CH2:2]=[PH:3] → CC(Br)[SiH2:1][CH2:2][PH2:3] (addition): broken Si1–H4; formed Si1–C2, H4–P3; barrier 36.6 kcal/mol, energy change -35.4 kcal/mol

C=[PH:2].CC(Br)[SiH3:1] → C=[P:2][SiH2:1]C(C)Br.[H:3][H:4] (exchange): broken Si1–H3, P2–H4; formed Si1–P2, H3–H4; barrier 50.3 kcal/mol, energy change -0.2 kcal/mol

CC(Br)[SiH3:1].[CH2:2]=[PH:3] → CC(Br)[SiH2:1][PH:3][CH3:2] (addition): broken Si1–H4; formed Si1–P3, H4–C2; barrier 54.1 kcal/mol, energy change -38.9 kcal/mol

CC(Br)B(O)[OH:1].[CH2:2]=[PH:3] → CC(Br)B(O)[O:1][PH:3][CH3:2] (addition): broken O1–H4; formed O1–P3, H4–C2; barrier 34.1 kcal/mol, energy change -33.3 kcal/mol

CC(Br)[B:1](O)[OH:2].[CH2:3]=[PH:4] → CC(Br)[B-:1]1(O)[OH+:2][CH2:3][PH:4]1 ([2+2] cycloaddition): formed B1–P4, O2–C3; barrier 40.9 kcal/mol, energy change 25.8 kcal/mol

CC(Br)B(O)[OH:1].[CH2:2]=[PH:3] → CC(Br)B(O)[O:1][CH2:2][PH2:3] (addition): broken O1–H4; formed O1–C2, H4–P3; barrier 48.8 kcal/mol, energy change -6.8 kcal/mol

C[CH:1](Br)B(O)O.[CH2:2]=[PH:3] → C[C:1](Br)(B(O)O)[PH:3][CH3:2] (addition): broken C1–H4; formed C1–P3, H4–C2; barrier 64.9 kcal/mol, energy change -29.1 kcal/mol

BrCC[c:1]1cc[cH:2]o1.[CH2:3]=[PH:4] → BrCC[C@@:1]12C=C[C@@H:2](O1)[PH:4][CH2:3]2 ([4+2] cycloaddition): formed C1–C3, C2–P4; barrier 9.8 kcal/mol, energy change -19.8 kcal/mol

BrC[CH2:1]c1occ[cH:2]1.[CH2:3]=[PH:4] → BrC/[CH:1]=C1/OC=C[CH:2]1[PH:4][CH3:3] (addition): broken C1–H5; formed C2–P4, H5–C3; barrier 23.8 kcal/mol, energy change -14.9 kcal/mol

BrCC[c:1]1cc[cH:2]o1.C=[PH:3] → C=[P:3][C@H:2]1C=C[C@H:1](CCBr)O1 (addition): broken P3–H4; formed C1–H4, C2–P3; barrier 37.3 kcal/mol, energy change -4.6 kcal/mol